Calculated relative energies of isomers, kcal/mol (gas phase, electronic energies; best shapes found; machine-learned potential, ±0.9 kcal/mol)

O=C(O)CPCOc1ccccc1  0
O=CCP(O)COc1ccccc1  2
OC1CP(COc2ccccc2)O1  15
OC1(O)CP1COc1ccccc1  30